Isomers by computed energy, kcal/mol (gas phase, no zero-point energy; best shapes found; from a machine-learned potential, ±0.6 kcal/mol)

CC1=NC(C)C=C1CN < CC(=N)C1C=C(C)NC1 < CC=C=C(CN)C(C)=N
0.0, 4.3, 29.6

O=CN1CCCNC1 < CC1CN(C=O)CN1 < C=CCN(C=O)CN
0.0, 2.7, 15.3